Calculated barriers (gas phase, electronic energies; relative to separate molecules; closed-shell steps only; machine-learned potential)

From CC(C)C(F)(Br)N(N)S
- CC(C)C(F)(Br)N([NH3+])[S-]: barrier 131 ± 3 kJ/mol  ([1,3] hydrogen shift)
- Br.CC(C)=C(F)N(N)S: barrier 147 ± 3 kJ/mol  (loss of hydrogen bromide)
- CC(C)/C(Br)=[N+](/N)[S-].F: barrier 152 ± 3 kJ/mol  (loss of hydrogen fluoride)
- CC(C)/C(Br)=[N+](\N)[S-].F: barrier 160 ± 3 kJ/mol  (loss of hydrogen fluoride)
- C[C@@H](Br)[C@@](C)(F)N(N)S: barrier 276 ± 3 kJ/mol
From C/C(F)=C(\F)OCN
- C=N.CC(F)C(=O)F: barrier 110 ± 2 kJ/mol
- CC(F)(CN)C(=O)F: barrier 162 ± 3 kJ/mol  ([1,3] shift of a group)
- C=C=C(F)OCN.F: barrier 335 ± 2 kJ/mol  (loss of hydrogen fluoride)
From C=NNSC.S=C1SCS1
- CS/N=N/CSC1SCS1: barrier 126 ± 3 kJ/mol  (addition)
- C=NN(SC)C1(S)SCS1: barrier 157 ± 3 kJ/mol  (addition)
- CS/N=N\CC1(S)SCS1: barrier 174 ± 3 kJ/mol  (addition)
From C=CC(N)C1(SS)[BH2-][S+]1C=C
- C=C[S+]1[BH2-]C12SSC(C)C2N: barrier 182 ± 3 kJ/mol
- C=C[S+]1[BH2-]C12SSCCC2N: barrier 248 ± 3 kJ/mol
- C=C[S+]1[BH2-]C1(SS)C1NC1C: barrier 329 ± 3 kJ/mol
From F[C@@H]1ON=C[C@H]2O[C@H]12
- FC1C=[O+][CH-]C=NO1: barrier 59 ± 2 kJ/mol  (ring opening)
- O=C1CC=NOC1F: barrier 76 ± 9 kJ/mol
- O=C[C@H]1C=NO[C@H]1F: barrier 102 ± 9 kJ/mol
From NCON(O)O
- C=O.N.O=NO: barrier 60 ± 2 kJ/mol
- NCON=O.O: barrier 133 ± 2 kJ/mol  (loss of water)
- NCO.O=NO: barrier 137 ± 2 kJ/mol
From CCC[C@@H]1CNC[C@]1(N)O
- CCCC1CNCC1=O.N: barrier 182 ± 3 kJ/mol  (loss of ammonia)
- CCCC1CNCC1=N.O: barrier 221 ± 3 kJ/mol  (loss of water)
- CCCC1CNC=C1N.O: barrier 236 ± 3 kJ/mol  (loss of water)
- CCC[C-]1C[NH2+]CC1(N)O: barrier 301 ± 3 kJ/mol  (hydrogen shift)
- CCCCCNCC(=N)O: barrier 383 ± 3 kJ/mol
From CO[C@@H]1CO[C@H]1CN
- COC(/C=C\N)CO: barrier 279 ± 2 kJ/mol
- C=O.CO/C=C/CN: barrier 280 ± 3 kJ/mol  (retro-[2+2] cycloaddition)
- COC(/C=C/N)CO: barrier 280 ± 2 kJ/mol
- C=COC.NCC=O: barrier 288 ± 2 kJ/mol  (retro-[2+2] cycloaddition)
- CO[C-]1C[OH+]C1CN: barrier 376 ± 2 kJ/mol  (hydrogen shift)